Computed reactions, easiest found (electronic energies, gas phase; products apart; ±0.6 kcal/mol)

CC(C)NC(=O)NS

| product | reaction energy (kcal/mol) | barrier (kcal/mol) |
|---|---|---|
| CC(C)N/C(O)=N\S | +14 | 42 |
| CC(C)[NH2+]/C([O-])=N/S | +28 | 49 |
| CC(C)/N=C(/O)NS | +20 | 51 |
| CC(C)N=C=O.NS | +24 | 53 |
| CC(C)NC(=N)OS | +26 | 56 |
| C.C/C=N/C(=O)NS | +26 | 97 |
| C.C/C=N\C(=O)NS | +26 | 100 |